Calculated reactions (electronic energies, gas phase; reactants and products apart; closed-shell steps only; from a machine-learned potential)

CC(F)(CN)C[O:3][NH:2][CH3:1]>>CC(F)(CN)C[OH:3].[CH2:1]=[NH:2]
broken C1–H4, N2–O3; formed O3–H4
Ea = 59 ± 1 kcal/mol, ΔE -20 ± 1 kcal/mol

CNOC[C:1](CN)([CH3:2])[F:3]>>CNOC[C:1](CN)=[CH2:2].[FH:3]
broken C1–F3, C2–H4; formed F3–H4
Ea = 59 ± 1 kcal/mol, ΔE 17 ± 1 kcal/mol

CNO[CH2:1][C:2](C)(CN)[F:3]>>CNO/[CH:1]=[C:2](\C)CN.[FH:3]
broken C1–H4, C2–F3; formed F3–H4
Ea = 61 ± 1 kcal/mol, ΔE 14 ± 1 kcal/mol

CNOC[C:1](C)([F:2])[CH2:3]N>>CNOC/[C:1](C)=[CH:3]/N.[FH:2]
broken C1–F2, C3–H4; formed F2–H4
Ea = 62 ± 1 kcal/mol, ΔE 12 ± 1 kcal/mol

CNOC[C:1](C)([F:2])[CH2:3]N>>CNOC/[C:1](C)=[CH:3]\N.[FH:2]
broken C1–F2, C3–H4; formed F2–H4
Ea = 63 ± 1 kcal/mol, ΔE 12 ± 1 kcal/mol

C=[N:3]C(F)Cl.FC1(F)[CH2:1][O:2]1>>C=[N+:3](C(F)Cl)[CH2:1]C(F)(F)[O-:2]
broken C1–O2; formed C1–N3
Ea = 33 ± 1 kcal/mol, ΔE -11 ± 1 kcal/mol

FC(Cl)[N:4]=[CH2:3].F[C:1]1(F)C[O:2]1>>FC(Cl)[N:4]1[C:1](F)(F)C[O:2][CH2:3]1
broken C1–O2; formed C1–N4, O2–C3
Ea = 59 ± 1 kcal/mol, ΔE -42 ± 1 kcal/mol

FC(Cl)N=[CH2:3].FC1(F)[CH2:1][O:2]1>>FC(Cl)[N+]#[C-:3].FC(F)([CH3:1])[OH:2]
broken C1–O2, C3–H4, C3–H5; formed C1–H5, O2–H4
Ea = 59 ± 1 kcal/mol, ΔE -24 ± 1 kcal/mol

C[BH:1][C:2]1(O)O[CH2:3]1>>C[BH-:1]1[C:2](O)=[O+][CH2:3]1
broken C2–C3; formed B1–C3
Ea = 7 ± 1 kcal/mol, ΔE -10 ± 1 kcal/mol

CB[C:1]1([OH:2])C[O:3]1>>CB[C:1](C[OH:3])=[O:2]
broken C1–O3, O2–H4; formed O3–H4
Ea = 36 ± 1 kcal/mol, ΔE -16 ± 1 kcal/mol

C[C@@H:1]1[S:2]CCC[C@H:3]1[OH:4]>>C[C@H:1]([C@@H:3]1CCC[S:2]1)[OH:4]
broken C1–S2, C3–O4; formed C1–O4, S2–C3
Ea = 73 ± 1 kcal/mol, ΔE 0 ± 1 kcal/mol

C[C@@H]1SCC[CH2:1][C@H:2]1[OH:3]>>CC1SCC[CH:1]=[CH:2]1.[OH2:3]
broken C1–H4, C2–O3; formed O3–H4
Ea = 75 ± 1 kcal/mol, ΔE 15 ± 1 kcal/mol

C[C@@H:1]1SCCC[C@H:2]1[OH:3]>>C[C:1]1=[CH:2]CCCS1.[OH2:3]
broken C1–H4, C2–O3; formed O3–H4
Ea = 75 ± 1 kcal/mol, ΔE 11 ± 1 kcal/mol

C[C@H]1[C@H](O)C[CH2:3][CH2:2][S:1]1>>C[C@@H]([C@H](O)C[CH:3]=[CH2:2])[SH:1]
broken S1–C2, C3–H4; formed S1–H4
Ea = 80 ± 2 kcal/mol, ΔE 21 ± 1 kcal/mol

C[C@@H:1]1SCCC[C@H:2]1[OH:3]>>C[CH2:1]SCCC[CH:2]=[O:3]
broken C1–C2, O3–H4; formed C1–H4
Ea = 86 ± 2 kcal/mol, ΔE 14 ± 1 kcal/mol

C[C@@H]1SCC[CH2:1][C@H:2]1[OH:3]>>CC(SCC[CH3:1])[CH:2]=[O:3]
broken C1–C2, O3–H4; formed C1–H4
Ea = 91 ± 1 kcal/mol, ΔE 13 ± 1 kcal/mol

CCN/C(=C(/C=[O:2])[OH:1])P(C)C>>CC/[NH+]=C(/C(=C/[OH:2])[O-:1])P(C)C
broken O1–H3; formed O2–H3
Ea = 17 ± 1 kcal/mol, ΔE 14 ± 1 kcal/mol

C[BH-:3](C)[O+:2]1C[CH:1]1/C=C\CCl>>C[B:3](C)[O:2]C[CH2:1]/C=C\CCl
broken C1–O2, B3–H4; formed C1–H4
Ea = 34 ± 1 kcal/mol, ΔE -65 ± 1 kcal/mol

C[BH-:3]([O+:2]1C[CH:1]1/C=C\CCl)[CH3:4]>>C[BH:3][O:2]C[CH:1](/C=C\CCl)[CH3:4]
broken C1–O2, B3–C4; formed C1–C4
Ea = 42 ± 1 kcal/mol, ΔE -56 ± 1 kcal/mol